Easiest reactions found, calculated (gas phase, electronic energies; relative to separate molecules; products apart, ions in contact; closed-shell steps only; from a machine-learned potential)

reaction, reaction energy, barrier (kcal/mol)
BSCC[C@@H]([SiH3])[C@@H](C)O>>BSCCC[SiH3].CC=O  +11.9 ± 0.6  85.4 ± 0.6
BSCC[C@@H]([SiH3])[C@@H](C)O>>BSCCC([SiH3])C=O.C  +8.0 ± 0.6  91.7 ± 0.6
CC1=NCC1=N>>C=NC(C)=C=N  +11.6 ± 0.4  41.0 ± 0.4
CC1=NCC1=N>>C=C1N2CC12N  +34.2 ± 0.4  65.1 ± 0.4
CC1=NCC1=N>>C=C1NCC1=N  +6.0 ± 0.4  78.3 ± 0.4
CC1=NCC1=N>>C/N=C(/C)C#N  -18.8 ± 0.4  80.3 ± 0.4
CC1=NCC1=N>>C/C=N/CC#N  -18.4 ± 0.4  80.8 ± 0.5
C=C(C#N)S/C(C)=C\S>>C=CC#N.CC(=S)C=S  +18.9 ± 0.6  46.5 ± 0.7
C=C(C#N)S/C(C)=C\S>>CC1=[S+][C-](C#N)CC1S  +9.7 ± 0.6  50.9 ± 0.6
C=C(C#N)S/C(C)=C\S>>C=C1[C]NC(C)(C=S)S1  +30.1 ± 0.6  61.2 ± 0.6
NC(O)C(=O)C(=O)Br>>[Br-].[NH2+]=CC(=O)C(=O)O  +9.0 ± 0.6  34.4 ± 0.6
NC(O)C(=O)C(=O)Br>>N.O=CC(=O)C(=O)Br  +21.2 ± 0.6  41.4 ± 0.6
NC(O)C(=O)C(=O)Br>>NC=O.O=C=C(O)Br  +35.0 ± 0.6  42.3 ± 0.6
NC(O)C(=O)C(=O)Br>>O=C1[C@@H](O)N[C@@]1(O)Br  +17.0 ± 0.6  56.8 ± 0.6
NC(O)C(=O)C(=O)Br>>N=CC(=O)C(=O)Br.O  +16.5 ± 0.6  61.3 ± 0.6
CC=C=C1CS1.COP(O)CS>>CC/C(SCP(O)OC)=C1/CS1  -38.4 ± 0.9  48.6 ± 2.2
C[C@@H]1CC[C@@H](C)NC1>>C/C=N/CC(C)CC  +14.4 ± 0.6  107.2 ± 0.6
C[C@@H]1CC[C@@H](C)NC1>>C/C=N\CC(C)CC  +17.9 ± 0.6  113.2 ± 0.6
C[C@@H]1CC[C@@H](C)NC1>>C=CCCC(C)NC  +26.0 ± 0.6  123.5 ± 0.6
CN1SC(=O)CC1N>>C/[N+]([S-])=C/CC(N)=O  -0.8 ± 0.6  49.9 ± 0.6
CN1SC(=O)CC1N>>CNSC(=O)CC=N  +12.2 ± 0.6  57.0 ± 0.6
CN1SC(=O)CC1N>>C[NH+]1SC([O-])=CC1N  +32.9 ± 0.6  57.7 ± 0.6
CN1SC(=O)CC1N>>Cn1ccc(=O)s1.N  +5.9 ± 0.6  58.6 ± 0.6
CN1SC(=O)CC1N>>C=NC(N)CC(O)=S  +6.0 ± 0.6  69.0 ± 0.6
CN1SC(=O)CC1N>>CN(S)C(N)C=C=O  +28.9 ± 0.6  72.2 ± 0.6
CN1SC(=O)CC1N>>CN1SC(O)=CC1N  +19.1 ± 0.6  78.3 ± 0.6
CN1SC(=O)CC1N>>C/N=C(\N)CC(O)=S  -7.3 ± 0.6  81.7 ± 0.7
Br/C=C1\OCS1.C/C=N/OC>>C=CN(OC)C1(CBr)OCS1  -12.4 ± 0.8  42.6 ± 0.8
Br/C=C1\OCS1.C/C=N/OC>>C=CN(OC)[C@@H](Br)[C@@H]1OCS1  -5.6 ± 0.8  52.3 ± 0.8